Easiest reactions found, calculated (gas phase, electronic energies; products apart; from a machine-learned potential)

**C#C[C@@H](S)[C@@H](C)C=C**
* C/C=C/CC=C=CS, barrier 143 ± 2 kJ/mol, ΔE -14 ± 2 kJ/mol
* C#CC=S.C/C=C\C, barrier 161 ± 2 kJ/mol, ΔE +91 ± 2 kJ/mol
* C=C[C@H](C)[C@@H]1SC1=C, barrier 254 ± 2 kJ/mol, ΔE -50 ± 2 kJ/mol
* C=C=CC.C=C=CS, barrier 297 ± 2 kJ/mol, ΔE +138 ± 2 kJ/mol
* C[C@@H]1C=C=C(S)[C@H]1C, barrier 309 ± 9 kJ/mol, ΔE +83 ± 2 kJ/mol